Isomers, calculated energies in kcal/mol (electronic energies, gas phase; best shapes found; machine-learned potential)

| isomer | energy |
|---|---|
| C/C=C1\CCCSB1C | 0.0 |
| C=CC/C(=C\C)B(C)S | 19.9 ± 0.6 |
| C=CC(=C)B(C)SCC | 21.3 ± 0.6 |
| CCC1=[B-](C)[S+]=CCC1 | 43.1 ± 2.1 |

| isomer | energy |
|---|---|
| C[SiH]1CNCC1(C)C | 0.0 |
| C[SiH2]C/N=C/C(C)C | 11.1 ± 0.6 |
| CC(C)CN1C[SiH]1C | 17.9 ± 0.6 |
| CC(C)C[NH+]1C[Si-]1C | 29.3 ± 0.6 |
| C=[N+](CC(C)C)[SiH-]C | 36.8 ± 0.6 |
| C=[SiH]CNCC(C)C | 43.0 ± 0.6 |

| isomer | energy |
|---|---|
| CCN1CCC(CN)C1 | 0.0 |
| CCN1CC(C)(CN)C1 | 16.2 ± 0.6 |
| C=C(CN)CN(C)CC | 17.2 ± 0.6 |

| isomer | energy |
|---|---|
| CC(=N)C1(O)CO1 | 0.0 |
| COCC(=O)C=N | 3.0 ± 0.5 |
| N=CC1(O)COC1 | 8.6 ± 0.5 |
| COCC(O)=C=N | 23.9 ± 0.5 |
| COCC([O-])=C=[NH2+] | 33.4 ± 0.5 |

| isomer | energy |
|---|---|
| CC(=O)N(C)C(N)=O | 0.0 |
| CO/C(N)=N/C(C)=O | 17.5 ± 0.6 |
| COC(=N)/N=C(/C)O | 28.1 ± 0.6 |

| isomer | energy |
|---|---|
| CC(=O)/C(C)=C\C(C)F | 0.0 |
| C/C(O)=C(C)/C=C(\C)F | 7.2 ± 0.6 |
| C=C(O)/C(C)=C\C(C)F | 11.3 ± 0.6 |
| CC1=C(C)[C@@H]([C@@H](C)F)O1 | 21.9 ± 0.6 |
| C/C(O)=C(\C)[C@@H]1C[C@H]1F | 22.2 ± 0.6 |

| isomer | energy |
|---|---|
| Cc1ncc(S(C)(=O)=O)n1C | 0.0 |
| Cn1[c-][n+](C)cc1S(C)(=O)=O | 34.8 ± 0.8 |
| C/N=C1\C(S(C)(=O)=O)=CN1C | 54.9 ± 0.8 |

| isomer | energy |
|---|---|
| C=C1[C@@H]2C(O)=NC=N[C@H]12 | 0.0 |
| C=C=C/C=N\CN=C=O | 5.0 ± 0.6 |
| C#CC1C=NCN=C1O | 5.1 ± 0.6 |

| isomer | energy |
|---|---|
| O=CC=C1CCCC1 | 0.0 |
| O=CCC1=CCCC1 | 2.5 ± 0.3 |
| O=C=CC1CCCC1 | 5.6 ± 0.3 |
| O=C[C@@H]1[C@H]2CCC[C@@H]12 | 6.1 ± 0.3 |
| O/C=C\C1=CCCC1 | 6.4 ± 0.3 |
| O/C=C/C1C=CCC1 | 12.1 ± 0.4 |

| isomer | energy |
|---|---|
| O=C(O)C(Cl)Cl | 0.0 |
| O=C(Cl)C(O)Cl | 5.9 ± 0.4 |
| OC(O)=C(Cl)Cl | 20.0 ± 0.4 |
| O[C@@]1(Cl)O[C@H]1Cl | 32.9 ± 0.4 |